Computed reactions and their energies (gas phase, no zero-point energy; products apart; closed-shell steps only; ±0.6 kcal/mol)

From COCOCC(C)P

| product | reaction energy (kcal/mol) | kind |
|---|---|---|
| C=O.COCC(C)P | 13.7 | loss of formaldehyde |
| C.COCOCC=P | 18.2 | loss of methane |
| COCOCCPC | -5.9 |  |

From CN(NCO)[C@H]1C[C@H](Cl)O1

| product | reaction energy (kcal/mol) | kind |
|---|---|---|
| C/[N+](=C\CC([O-])Cl)NCO | 8.7 | ring opening |
| C=CCl.CN(C=O)NCO | -2.8 | retro-[2+2] cycloaddition |

From C=C(F)N(O)CCC

| product | reaction energy (kcal/mol) | kind |
|---|---|---|
| C/C(F)=N/O.C=CC | 4.8 | loss of propene |
| C/C(F)=N\O.C=CC | 5.8 | loss of propene |
| CCCN1CC1(O)F | -25.0 |  |
| C=C(F)/N=C/CC.O | -28.9 | loss of water |
| C=C(F)/N=C\CC.O | -24.0 | loss of water |
| C=C(F)N=O.CCC | 24.7 |  |

From B/C(Cl)=C1/CN1

| product | reaction energy (kcal/mol) | kind |
|---|---|---|
| BC1(Cl)CC1=N | -2.5 | [1,3] shift of a group |
| B[C@]1(Cl)[C@@H]2CN21 | 13.7 |  |